Computed reactions and their energies (electronic energies, gas phase; relative to separate molecules; ±0.8 kcal/mol)

Reactant: C[C@@]12NCC[C@@H](C1=O)[C@@H]2O
Product: CC(=C=O)NCC/C=C\O
Reaction energy: 21 kcal/mol

* * *

Reactant: CNC(=O)CF.O=NC=C=CF
Product: CNC1(CF)ON=C/C(=C/F)O1
Reaction energy: -39 kcal/mol

Reactant: CNC(=O)CF.O=NC=C=CF
Product: CN(C(=O)CF)C(/C=N\O)=C\F
Reaction energy: -48 kcal/mol

Reactant: CNC(=O)CF.O=NC=C=CF
Product: CN[C@@](O)(CF)[C@@H](C#CF)N=O
Reaction energy: 17 kcal/mol